Loss of bromide: 4 computed examples (gas phase, electronic energies; products in contact; closed-shell steps only; ±0.03 eV)

reaction energy, barrier in eV
CC(N)(O)C1(Br)CNC1>>CC1(O)[NH2+]C12CNC2.[Br-]  1.53  1.82
CC1(Br)CP1CN>>CC1=PC[NH2+]C1.[Br-]  -0.40  2.20
CN([C@@](C)(N)Br)[C@]1(C)CO1>>C=C(N)[NH+](C)C1(C)CO1.[Br-]  1.33  3.09
CCPN(S)C(C)Br>>C=C[NH+](S)PCC.[Br-]  1.79  3.51